Ring opening, calculated barrier and reaction energy (electronic energies, gas phase)

(barrier, reaction energy; kcal/mol)
COC1=CC=CSC1F>>COC(/C=C\C=S)=C/F  42.7 ± 0.7  +25.1 ± 0.7
CC12NC=C1SC2=S>>CC1=C(C=N)SC1=S  23.1 ± 0.6  -36.9 ± 0.6
OC1=NCOC=C1>>C=N/C(O)=C\C=O  19.7 ± 0.5  +14.7 ± 0.5
CC1=C=CN=C1C>>CC#C[CH-][N+]#CC  32.0 ± 2.1  -3.6 ± 2.1
CC1NN=C1S>>C/C=C(/S)N=N  36.4 ± 0.4  -6.0 ± 0.4
CC1=CC(O)=CCO1>>C=C/C(O)=C\C(C)=O  19.3 ± 0.3  -2.4 ± 0.3